Calculated relative energies of isomers, kcal/mol (gas phase, no zero-point energy; best shapes found; ±0.6 kcal/mol)

isomer,energy
C=C1C(=O)NC=C1C,0.0
C=C(C=N)C(C)=C=O,28.7
CC1=C(C=N)CC1=O,31.0

---

isomer,energy
OCCB(OCO)OCF,0.0
OCOB(CO)COCF,44.6
C=[O+][B-](O)(CO)COCF,59.3